Calculated reactions (electronic energies, gas phase; relative to separate molecules; closed-shell steps only)

From CC(=O)OC=O.NC(F)Cl
- CC(=O)O.O=CNC(F)Cl: activation energy 14.5 ± 0.7 kcal/mol


From C=C(S)B(C)O.COC(O)N=S
- COC(O)NSCC(=S)B(C)O: activation energy 0.7 ± 2.2 kcal/mol  (addition)
- CO/C(O)=N/SCC(S)B(C)O: activation energy 10.9 ± 2.2 kcal/mol  (addition)


From NC=C=C(S)CCO
- C=C(S)/C=C/N.C=O: activation energy 30.4 ± 0.6 kcal/mol  (loss of formaldehyde)
- C=C(S)/C=C\N.C=O: activation energy 31.4 ± 0.6 kcal/mol  (loss of formaldehyde)
- [NH3+]C=C=C([S-])CCO: activation energy 34.4 ± 0.6 kcal/mol  ([1,5] hydrogen shift)
- N=C/C=C(/S)CCO: activation energy 51.0 ± 0.6 kcal/mol  ([1,3] hydrogen shift)
- C=CC(S)=C=CN.O: activation energy 71.6 ± 0.6 kcal/mol  (loss of water)


From CO[C@@H]1NCN[C@H]1F
- COC1C=NCN1.F: activation energy 44.2 ± 0.6 kcal/mol  (loss of hydrogen fluoride)
- CO.FC1C=NCN1: activation energy 58.5 ± 0.6 kcal/mol  (loss of methanol)
- C=N[C@@H](OC)[C@@H](N)F: activation energy 65.3 ± 0.6 kcal/mol
- C=N[C@@H](F)[C@@H](N)OC: activation energy 66.9 ± 0.6 kcal/mol


From CCC1(C)C[SiH2]NC1(C)C
- C=C(C)C(C)(CC)C[SiH2]N: activation energy 73.6 ± 0.7 kcal/mol
- C/C=C(\C)C(C)(C)N[SiH2]C: activation energy 101.0 ± 0.7 kcal/mol


From CO[C@@H](F)[C@H](C)[C@H](C)S
- CO/C=C(/C)C(C)S.F: activation energy 53.1 ± 0.6 kcal/mol  (loss of hydrogen fluoride)
- C=C[C@@H](C)[C@H](F)OC.S: activation energy 71.0 ± 0.7 kcal/mol  (loss of hydrogen sulfide)
- C/C(=C\F)C(C)S.CO: activation energy 81.3 ± 0.6 kcal/mol  (loss of methanol)
- CF.C[C@H](S)[C@@H](C)C=O: activation energy 83.3 ± 0.7 kcal/mol  (loss of fluoromethane)
- CC=S.CCC(F)OC: activation energy 85.6 ± 0.6 kcal/mol
- C.CO[C@@H](F)[C@H](C)C=S: activation energy 90.4 ± 2.1 kcal/mol  (loss of methane)